Computed reactions, easiest found (gas phase, electronic energies; relative to separate molecules)

From C=CC(=C)C.OB(O)C1CO1
  C=CC(C)(C)OB(O)C1CO1   activation energy 54.3 ± 0.8 kcal/mol; ΔE = -9.9 ± 0.8 kcal/mol  (addition)
  C/C=C(/C)C[C@@H]1O[C@@H]1B(O)O   activation energy 59.1 ± 0.8 kcal/mol; ΔE = -24.8 ± 0.8 kcal/mol  (addition)
  C/C=C(\C)COB(O)C1CO1   activation energy 71.8 ± 0.8 kcal/mol; ΔE = -7.8 ± 0.8 kcal/mol  (addition)


From C#CC1CO1.C=CC(=C)C
  CC1=CCC=C(C2CO2)C1   activation energy 23.6 ± 0.4 kcal/mol; ΔE = -62.6 ± 0.4 kcal/mol  ([4+2] cycloaddition)
  CC1=CCC(C2CO2)=CC1   activation energy 23.9 ± 0.5 kcal/mol; ΔE = -63.1 ± 0.4 kcal/mol  ([4+2] cycloaddition)
  C=C(C)C(C)C=C=C1CO1   activation energy 39.0 ± 0.4 kcal/mol; ΔE = -15.1 ± 0.4 kcal/mol  (addition)


From C=CC(=C)C.CC(=O)C1CO1
  CC1=CC[C@@](C)([C@H]2CO2)OC1   activation energy 30.0 ± 0.4 kcal/mol; ΔE = -21.0 ± 0.5 kcal/mol  ([4+2] cycloaddition)
  CC1=CC[C@@](C)([C@@H]2CO2)OC1   activation energy 32.4 ± 0.5 kcal/mol; ΔE = -21.7 ± 0.5 kcal/mol  ([4+2] cycloaddition)
  C=CC(=C)C[C@@](C)(O)[C@H]1CO1   activation energy 33.8 ± 0.4 kcal/mol; ΔE = -9.9 ± 0.4 kcal/mol  (addition)
  C=CC(C)(C)[C@@H]1O[C@@H]1C(C)=O   activation energy 58.8 ± 2.0 kcal/mol; ΔE = -20.1 ± 0.4 kcal/mol  (addition)
  CC(=O)C1CCC=C(C)CO1   activation energy 62.9 ± 2.0 kcal/mol; ΔE = -42.2 ± 0.4 kcal/mol


From C=CC(=C)C.CP(C)C1CO1
  C/C=C(/C)CC1(P(C)C)CO1   activation energy 53.4 ± 2.1 kcal/mol; ΔE = -23.4 ± 0.8 kcal/mol  (addition)
  CC(C)=CC[C@@H]1O[C@H]1P(C)C   activation energy 57.1 ± 0.8 kcal/mol; ΔE = -25.3 ± 0.8 kcal/mol  (addition)